Easiest reactions found, calculated (electronic energies, gas phase; products apart)

reaction, barrier, reaction energy (kcal/mol)
C#C/N=C(\C)CC>>C=C=NC(=C)CC  50 ± 1  -6 ± 1
C=C=CPO>>C#CC.O=P  27 ± 1  27 ± 1
C=C=CPO>>O[PH]12C=C1C2  36 ± 1  35 ± 1
C=C=CPO>>C=C/C=P/O  37 ± 1  -18 ± 1
C=C=CPO>>CC1=CP1O  51 ± 1  -11 ± 1
C=C=CPO>>C#C/C=P/O.[H][H]  59 ± 1  30 ± 1
C=C=CPO>>C=C=CP=O.[H][H]  71 ± 1  25 ± 1
C/C=C1\N=C2ON1COC2=O>>CC1C2=NC(=O)C(=O)OCN21  20 ± 2  -45 ± 1